Calculated start, saddle point and product (gas phase, no zero-point energy; from a machine-learned potential, ±3 kJ/mol)

OC[Br+]CCC1CCC1 → BrCCC1CCC1.C=[OH+] (dissociation)

Start (Å)
C -0.19 -0.59 0.95
C 1.04 0.24 0.68
Br 1.48 1.31 2.31
C -0.50 -1.38 -0.32
C -0.94 -0.61 -1.59
C -1.94 -1.75 -1.87
C -1.83 -2.15 -0.38
H -0.04 -1.26 1.79
H -1.04 0.07 1.18
H 0.90 1.01 -0.08
H 1.94 -0.34 0.51
H 0.33 -2.05 -0.55
H -0.19 -0.38 -2.34
H -1.47 0.31 -1.31
H -2.92 -1.48 -2.24
H -1.50 -2.51 -2.52
H -2.60 -1.66 0.22
H -1.81 -3.21 -0.13
C 2.55 2.88 1.33
O 1.83 3.37 0.33
H 2.73 3.51 2.20
H 3.41 2.31 0.98
H 1.24 4.07 0.63

Saddle point (Å), 54 kJ/mol above the start
C -0.45 -0.54 0.94
C 0.79 0.26 0.67
Br 1.21 1.44 2.21
C -0.78 -1.35 -0.31
C -1.25 -0.59 -1.57
C -2.24 -1.75 -1.83
C -2.12 -2.13 -0.34
H -0.30 -1.20 1.80
H -1.28 0.12 1.17
H 0.67 0.94 -0.17
H 1.68 -0.35 0.55
H 0.04 -2.02 -0.55
H -0.51 -0.37 -2.34
H -1.77 0.32 -1.30
H -3.23 -1.49 -2.21
H -1.80 -2.51 -2.48
H -2.87 -1.63 0.26
H -2.09 -3.18 -0.08
C 3.70 2.98 1.23
O 2.94 3.41 0.33
H 3.44 3.07 2.27
H 4.63 2.55 0.89
H 2.08 3.72 0.67

Product (Å), 15 kJ/mol from the start
C -0.64 -0.33 0.73
C 0.62 0.42 0.37
Br 1.17 1.58 1.89
C -1.04 -1.19 -0.46
C -1.53 -0.51 -1.75
C -2.54 -1.67 -1.91
C -2.39 -1.95 -0.40
H -0.47 -0.95 1.61
H -1.44 0.38 0.96
H 0.48 1.11 -0.46
H 1.47 -0.23 0.20
H -0.24 -1.90 -0.69
H -0.82 -0.33 -2.55
H -2.05 0.42 -1.52
H -3.53 -1.43 -2.29
H -2.11 -2.47 -2.51
H -3.12 -1.38 0.17
H -2.38 -2.98 -0.06
C 4.58 2.69 1.86
O 3.77 2.74 0.92
H 4.28 2.27 2.82
H 5.57 3.08 1.67
H 2.83 2.34 1.18

Changing bonds at start, saddle and product (Å; atoms numbered as listed): Br3–C19 2.14, 3.09, 3.58


O=NC#C[C@@]12CC[C@@H]1N2 → [O-]N=C=C=C1CCC=[NH+]1 (ring opening)

Start (Å)
O -1.00 -0.76 -4.53
N -1.46 -1.18 -3.47
C -0.94 -0.62 -2.34
C -0.62 -0.26 -1.22
C -0.20 0.18 0.05
C -0.62 -0.31 1.44
C 0.84 -0.06 1.93
C 1.21 0.44 0.54
N 0.32 1.56 0.25
H -1.41 0.27 1.90
H -0.87 -1.37 1.43
H 0.96 0.69 2.72
H 1.35 -0.98 2.21
H 2.13 0.31 0.00
H 0.56 1.92 -0.67

Saddle point (Å), 81 kJ/mol above the start
O -1.14 -0.88 -4.64
N -1.45 -1.04 -3.46
C -0.88 -0.63 -2.39
C -0.74 -0.31 -1.17
C -0.43 0.20 0.02
C -0.61 -0.31 1.43
C 0.84 -0.07 1.90
C 1.35 0.63 0.68
N 0.37 1.46 0.16
H -1.36 0.27 1.97
H -0.89 -1.36 1.44
H 0.91 0.56 2.80
H 1.37 -1.00 2.08
H 2.31 0.49 0.20
H 0.61 1.82 -0.76

Product (Å), -74 kJ/mol from the start
O -1.28 0.43 -4.61
N -1.32 0.14 -3.42
C -1.27 -0.10 -2.27
C -1.52 -0.53 -0.96
C -0.57 -0.25 -0.04
C -0.53 -0.52 1.45
C 0.91 -0.14 1.89
C 1.47 0.53 0.68
N 0.65 0.43 -0.31
H -1.26 0.11 1.96
H -0.77 -1.55 1.67
H 0.95 0.51 2.76
H 1.53 -1.02 2.12
H 2.43 1.01 0.57
H 0.83 0.78 -1.25

Changing bonds at start, saddle and product (Å; atoms numbered as listed): C5–C8 1.51, 1.95, 2.30